Lowest calculated barriers found (electronic energies, gas phase; products apart; closed-shell steps only)

Reactant: CC1OCCC1=C=O
Product: C/C=C(\C=O)CC=O
Reaction energy: -19 ± 1 kJ/mol
Barrier: 273 ± 2 kJ/mol

Reactant: CC1OCCC1=C=O
Product: C=CC(=C=O)CCO
Reaction energy: +33 ± 1 kJ/mol
Barrier: 278 ± 1 kJ/mol

Reactant: CC1OCCC1=C=O
Product: CC(=O)C1=COCC1
Reaction energy: -56 ± 1 kJ/mol
Barrier: 302 ± 1 kJ/mol

Reactant: CC1OCCC1=C=O
Product: CCC(=C=O)CC=O
Reaction energy: -3 ± 1 kJ/mol
Barrier: 320 ± 9 kJ/mol

Reactant: CC1OCCC1=C=O
Product: C=CC(=C=O)C(C)O
Reaction energy: +19 ± 1 kJ/mol
Barrier: 350 ± 1 kJ/mol

Reactant: CC1OCCC1=C=O
Product: O=C1C[C@H]2OCC[C@H]12
Reaction energy: +108 ± 1 kJ/mol
Barrier: 381 ± 1 kJ/mol

Reactant: C=C1C[C@H](CC)[C@@H](F)C1
Product: C=C1C=CC(CC)C1.F
Reaction energy: +41 ± 3 kJ/mol
Barrier: 235 ± 3 kJ/mol

Reactant: C=C1C[C@H](CC)[C@@H](F)C1
Product: C=C(C)CC(F)/C=C/C
Reaction energy: +65 ± 3 kJ/mol
Barrier: 273 ± 3 kJ/mol

Reactant: C=C1C[C@H](CC)[C@@H](F)C1
Product: C=C(C)C/C(=C\F)CC
Reaction energy: +70 ± 3 kJ/mol
Barrier: 362 ± 9 kJ/mol

Reactant: C=C1C[C@H](CC)[C@@H](F)C1
Product: C#CC[C@H](CC)[C@H](C)F
Reaction energy: +117 ± 3 kJ/mol
Barrier: 483 ± 3 kJ/mol

Reactant: C=CCC(=C=O)CO
Product: O=C1C[C@H]2C[C@@]12CO
Reaction energy: +6 ± 1 kJ/mol
Barrier: 120 ± 1 kJ/mol

Reactant: C=CCC(=C=O)CO
Product: CC1CC(=C=O)CO1
Reaction energy: -44 ± 1 kJ/mol
Barrier: 237 ± 1 kJ/mol

Reactant: C=CCC(=C=O)CO
Product: C=CCOC#CCO
Reaction energy: +171 ± 1 kJ/mol
Barrier: 239 ± 1 kJ/mol

Reactant: C=CCC(=C=O)CO
Product: C=CCC=C=O.C=O
Reaction energy: +85 ± 1 kJ/mol
Barrier: 262 ± 1 kJ/mol

Reactant: C=CCC(=C=O)CO
Product: C=CCC1COC1=O
Reaction energy: -72 ± 1 kJ/mol
Barrier: 272 ± 1 kJ/mol